Isomers, calculated energies in eV (electronic energies, gas phase; best shapes found; from a machine-learned potential, ±0.02 eV)

isomer,energy
C=C/N=C(C)/C=C/F,0.00
C=C/N=C(C)\C=C\F,0.01
CC1(/C=C/F)CC=N1,0.35
C[C@@]12C=CN1[C@@H]2CF,1.53

---

isomer,energy
C/C=C/N=C\C#N,0.00
[C-]#[N+]C(C#N)CC,0.18
C[C@@H]1C=N[C@@H]1C#N,0.31
CC1C=[NH+][C-]1C#N,1.68

---

isomer,energy
CC1=NC1C(C)C,0.00
CC(C)C1CC1=N,0.08
CC#[N+][CH-]C(C)C,0.60

---

isomer,energy
C=CC1=CC(=N)CC1(N)Br,0.00
C=C/N=C/C(C=C)=C(/N)Br,1.15
C=C/C(=C(\N)Br)C1NC1=C,2.25

---

isomer,energy
O=CC(=O)OC/N=C/Br,0.00
C=NC(Br)OC(=O)C=O,0.17
O=C=C1OCNC(Br)O1,1.25

---

isomer,energy
C[C@@]1(O)CC[C@H](Br)O1,0.00
C[C@@]1(O)C[C@H](Br)CO1,0.21
CC(=O)CC(Br)CO,0.36
C/C(O)=C\C(Br)CO,0.81